[1,2] hydrogen shift, calculated (electronic energies, gas phase; closed-shell steps only)

(reaction energy, barrier; kcal/mol)
- NB1N=C=CCC1=S → NB1[N+]#CCC=C1[S-]: 9.1 ± 2.1, 44.6 ± 2.1
- CC1(C(=N)SS)OP1 → CC1(C(=N)[SH]=S)OP1: 27.1 ± 0.6, 54.2 ± 0.6
- CCN(O)C(=O)SC#CO → CCN(O)C(=O)[S+]=C=C[O-]: 8.9 ± 0.7, 57.3 ± 0.7
- N/C(C#CO)=N/O → N/C(C#CO)=[NH+]/[O-]: 16.3 ± 0.5, 57.5 ± 0.5
- C=CC(C#CN)SC → C=C/C(=C\[C]N)SC: 8.8 ± 0.6, 59.7 ± 0.6
- NC1=CNC=C=C1 → Nc1cc[c-][nH+]c1: -13.6 ± 0.5, 63.1 ± 0.6
- COP1CCC1OC#CNN → COP1CCC1O[C]/C=N\N: 8.8 ± 0.8, 66.7 ± 0.9
- C/C(PO)=C1\N=CCN1O → C/C(PO)=C1\[N-]C=C[NH+]1O: 28.2 ± 0.7, 67.0 ± 0.7
- C=CC(=O)/C(F)=N\C → C=C/C([O-])=C(\F)[NH+]=C: 20.0 ± 0.6, 69.6 ± 0.6
- N/C=C1/C=NNC1 → N/C=C1/[C]NNC1: 35.1 ± 0.5, 72.7 ± 0.5